Computed reactions, easiest found (electronic energies, gas phase; reactants and products apart)

Reactions of C=C(C)C(C)OCS
- C=C(C)C(C)O.C=S: activation energy 41 ± 1 kcal/mol, reaction energy 20 ± 1 kcal/mol
- CC1OCSC1(C)C: activation energy 47 ± 1 kcal/mol, reaction energy -18 ± 1 kcal/mol
- C[C@@H]1CSCO[C@H]1C: activation energy 60 ± 2 kcal/mol, reaction energy -18 ± 1 kcal/mol
- C=CC(=C)C.OCS: activation energy 66 ± 1 kcal/mol, reaction energy 16 ± 1 kcal/mol
- C[C@@H]1CSCO[C@@H]1C: activation energy 67 ± 2 kcal/mol, reaction energy -17 ± 1 kcal/mol
- C[C@@H]1C[C@]1(C)OCS: activation energy 77 ± 1 kcal/mol, reaction energy 10 ± 1 kcal/mol

Reactions of CC(N)(N=C=S)PBr
- C=C(N)PBr.N#CS: activation energy 32 ± 1 kcal/mol, reaction energy 27 ± 1 kcal/mol
- CC(Br)(N=C=S)PN: activation energy 47 ± 1 kcal/mol, reaction energy 7 ± 1 kcal/mol
- C/C(=N/C(N)=S)PBr: activation energy 49 ± 1 kcal/mol, reaction energy 1 ± 1 kcal/mol  ([1,3] shift of a group)

Reactions of C=C(Cl)CN.CC1=C(S)C1C
- C[C@@H]1[C@H](S)[C@@]1(C)C/C(Cl)=C\N: activation energy 23 ± 1 kcal/mol, reaction energy -47 ± 1 kcal/mol  (addition)
- C[C@@H]1C(=S)[C@@]1(C)C[C@@H](Cl)CN: activation energy 27 ± 1 kcal/mol, reaction energy -38 ± 1 kcal/mol  (addition)
- C[C@@H]1C(=S)[C@@]1(C)[C@@](C)(Cl)CN: activation energy 28 ± 1 kcal/mol, reaction energy -40 ± 1 kcal/mol  (addition)
- C[C@@H]1C(=S)[C@]1(C)[C@@](C)(Cl)CN: activation energy 34 ± 1 kcal/mol, reaction energy -37 ± 1 kcal/mol  (addition)

Reactions of CO/N=C\CSC=N
- CONC1CSC=N1: activation energy 46 ± 1 kcal/mol, reaction energy -6 ± 1 kcal/mol
- C=CNOC.N=C=S: activation energy 58 ± 1 kcal/mol, reaction energy 17 ± 1 kcal/mol
- C#N.CO/N=C\CS: activation energy 65 ± 1 kcal/mol, reaction energy 12 ± 1 kcal/mol  (loss of hydrogen cyanide)
- C.N=CS/C=C/N=O: activation energy 83 ± 1 kcal/mol, reaction energy 25 ± 1 kcal/mol  (loss of methane)

Reactions of C#COCCC(C)O
- C=C=O.C=CC(C)O: activation energy 34 ± 1 kcal/mol, reaction energy -16 ± 1 kcal/mol  (loss of ketene)
- CC1CCO[C]CO1: activation energy 61 ± 1 kcal/mol, reaction energy 17 ± 1 kcal/mol
- C#COC/C=C\C.O: activation energy 70 ± 1 kcal/mol, reaction energy 16 ± 1 kcal/mol  (loss of water)
- C#COCCC=C.O: activation energy 74 ± 1 kcal/mol, reaction energy 16 ± 1 kcal/mol  (loss of water)
- C.C#COCCC=O: activation energy 92 ± 1 kcal/mol, reaction energy 13 ± 1 kcal/mol  (loss of methane)

Reactions of CC[C@@]1(F)CO[C@H](C)O1
- C/C=C1/COC(C)O1.F: activation energy 51 ± 1 kcal/mol, reaction energy 20 ± 1 kcal/mol  (loss of hydrogen fluoride)
- C/C=C1\COC(C)O1.F: activation energy 52 ± 1 kcal/mol, reaction energy 21 ± 1 kcal/mol  (loss of hydrogen fluoride)
- CCC1=COC(C)O1.F: activation energy 53 ± 1 kcal/mol, reaction energy 22 ± 1 kcal/mol  (loss of hydrogen fluoride)
- C=COCC(O)(F)CC: activation energy 65 ± 1 kcal/mol, reaction energy 15 ± 1 kcal/mol
- C=COC(F)(CC)CO: activation energy 72 ± 1 kcal/mol, reaction energy 20 ± 1 kcal/mol
- C/C=C(/F)COC(C)O: activation energy 80 ± 1 kcal/mol, reaction energy 19 ± 1 kcal/mol
- CC[C@H]1O[C@@H](C)O[C@H]1F: activation energy 83 ± 1 kcal/mol, reaction energy 2 ± 1 kcal/mol

Reactions of CCC1=CC(C)N1O
- C/C=C/C(CC)=N/O: activation energy 18 ± 1 kcal/mol, reaction energy -21 ± 1 kcal/mol  (ring opening)
- C/C=C\C(CC)=N\O: activation energy 21 ± 1 kcal/mol, reaction energy -20 ± 1 kcal/mol  (ring opening)
- C/C=C/C(CC)=N\O: activation energy 43 ± 1 kcal/mol, reaction energy -23 ± 1 kcal/mol  (ring opening)
- CCC1=N[C@@H](C)[C@@H]1O: activation energy 50 ± 2 kcal/mol, reaction energy -38 ± 1 kcal/mol  ([1,3] shift of a group)
- CCC1=CC(C)=N1.O: activation energy 52 ± 2 kcal/mol, reaction energy 3 ± 1 kcal/mol  (loss of water)
- CCC1=[N+]([O-])C(C)C1: activation energy 65 ± 1 kcal/mol, reaction energy -12 ± 1 kcal/mol  ([1,4] hydrogen shift)

Reactions of N=C[C@@]1(N)C[C@H]1O
- N/C=C(/N)CC=O: activation energy 24 ± 1 kcal/mol, reaction energy -14 ± 1 kcal/mol
- CC(N)(C=N)C=O: activation energy 75 ± 2 kcal/mol, reaction energy -15 ± 1 kcal/mol
- N[C@H]1N[C@@]12C[C@H]2O: activation energy 85 ± 1 kcal/mol, reaction energy 26 ± 1 kcal/mol